Computed activation energies (gas phase, electronic energies; relative to separate molecules; machine-learned potential, ±0.8 kcal/mol)

Start: C=NC1=NC1.O=C(O)C1BC1
* C=N[C@@]1(OC(=O)[C@@H]2BC2)CN1, barrier 13.9 kcal/mol  (addition)